Isomers, calculated energies in eV (electronic energies, gas phase; best shapes found)

O=COCCF  0.00
COCC(=O)F  0.17 ± 0.02
FC1COCO1  0.40 ± 0.02
OCO/C=C\F  1.24 ± 0.02

NP1COCC1CO  0.00
C=C(CO)P(=C)(N)O  0.11 ± 0.02
C=C(CO)P(N)CO  0.42 ± 0.02
CC1(P(N)CO)CO1  0.70 ± 0.02
C=C(CO)[PH]1(N)CO1  1.36 ± 0.02

NC[C@@]12CCP(O)[C@@H]1S2  0.00
N/C=C1\CCP(O)C1S  0.13 ± 0.03
C=C(C=N)C(S)P(C)O  0.69 ± 0.03
CC/C(=C\N)C(S)P=O  0.69 ± 0.03
N/C=C1\CC[PH]2(O)SC12  0.84 ± 0.03
NC/C(=C\S)CCP=O  1.12 ± 0.03

C=NC1=NP(C=S)CC1  0.00
S=CC/N=C1/CCP=N1  0.17 ± 0.03
C1N=C2CCP3C(S1)N23  0.20 ± 0.03
S=CP1CCC2=NCN21  0.71 ± 0.03
C/N=C1/CCP(=C=S)=N1  1.45 ± 0.03
C=NC1=CCP(C[S-])#[N+]1  1.77 ± 0.09

N#CC(=S)S  0.00
[c-]1cns[s+]1  0.79 ± 0.02
S=C1C=NS1  1.10 ± 0.02

O=C=C1C=NB(CCO)C1  0.00
[O+]#Cc1c[nH][b-](CCO)c1  0.23 ± 0.03
OCCB1N=CC2=C(O)C12  2.67 ± 0.03
OCC[BH-]1N=CC2=C1C2=[OH+]  3.41 ± 0.03

CCC(=C=COC)N=C=O  0.00
CCC#CC(N=C=O)OC  0.12 ± 0.03
CCC#CC(OC)OC#N  1.09 ± 0.03

CC(C)=C1C=CC(C)(Cl)S1  0.00
C=C(C)C1=CCC(C)(Cl)S1  0.11 ± 0.03
CC1=C2S[C@@](C)(Cl)C[C@@H]2C1  0.85 ± 0.03
C=C(C)C(=S)/C=C\C(C)Cl  0.88 ± 0.03
C=C(Cl)CCC(=S)C(=C)C  0.93 ± 0.03
C=C(Cl)C/C=C(\S)C(=C)C  1.07 ± 0.03
C=C(C)[C-]1C=CC(C)(Cl)[SH+]1  2.50 ± 0.03

CC(=O)NC1COCO1  0.00
CC(=O)OCOCC=N  0.42 ± 0.03
C/C(O)=N\C1COCO1  0.53 ± 0.03
COCO/C=N/C(C)=O  0.67 ± 0.03
CC(=O)/N=C/COCO  0.75 ± 0.03
C/C([O-])=N/C1COC[OH+]1  2.33 ± 0.03
[CH2-][OH+]CO/C=N/C(C)=O  4.25 ± 0.03

CC(C)=C1OCCC1=O  0.00
C=CC(=O)C(=O)C(C)C  0.17 ± 0.02
C=CC(=O)C(O)=C(C)C  0.37 ± 0.02
C=CC1(O)C(=O)C1(C)C  1.77 ± 0.02